Computed reactions, easiest found (electronic energies, gas phase; reactants and products apart; closed-shell steps only; from a machine-learned potential)

reaction, reaction energy, barrier (kJ/mol)
FC1CC23O[PH]2=C13.NCS >> NCS[C@]12C[C@@H](F)[C@H]1PO2  -215 ± 3  144 ± 9
C=C=C=NC(C)=S >> CC1=NC#CCS1  58 ± 2  128 ± 2
C=C=C=NC(C)=S >> C=C=S.C=CC#N  -45 ± 2  186 ± 2
C=C=C=NC(C)=S >> C=C=C/N=C1\CS1  21 ± 2  217 ± 2
C=C=C=NC(C)=S >> C#C[C]/N=C(/C)S  106 ± 2  249 ± 9
O=C1CCSC2SC=C12 >> O=C1CCSC=C1C=S  -56 ± 3  39 ± 3
O=C1CCSC2SC=C12 >> O=C(CC=S)C1=CSC1  52 ± 3  247 ± 3
O=C1CCSC2SC=C12 >> S=CC1=C2CCSC1O2  215 ± 3  264 ± 3
O=C1CCSC2SC=C12 >> C#CC(=O)CCSC=S  119 ± 3  332 ± 3
C=C1COCNC1CC >> C=C(C)C(CC)NC=O  -73 ± 3  259 ± 3
C=C1COCNC1CC >> C=NC(CC)C(=C)CO  42 ± 3  261 ± 3
C=C1COCNC1CC >> CC[C@H]1N2COC[C@@]12C  37 ± 3  349 ± 3
C=C1COCNC1CC >> C=C(/C=C/C)COCN  43 ± 3  377 ± 3
C=C1COCNC1CC >> C1C[C@H]2COCN[C@@H]2C1  -45 ± 3  467 ± 3
N=C1C(=N)C1Br.O=C1CC2ON12 >> N=C1/C(=[NH+]\C(=O)C[C@H]2[N-]O2)[C@H]1Br  -45 ± 9  64 ± 4
CCC1(C=S)C=CC1 >> C=C/C=C(\C=S)CC  -66 ± 2  101 ± 2
CCC1(C=S)C=CC1 >> C=C/C=C(/C=S)CC  -74 ± 2  138 ± 2
CCC1(C=S)C=CC1 >> CC[C@]12C=C[C@H]1[C@H]2S  81 ± 2  208 ± 2
CCC1(C=S)C=CC1 >> CC[C@]12C=C[C@H]1SC2  -11 ± 2  230 ± 2
CCC1(C=S)C=CC1 >> C=C.S=CC1=CCC1  89 ± 2  233 ± 2
OC(O)(Br)N1NCC1=S >> Br.O=C(O)N1NCC1=S  -11 ± 3  46 ± 3
OC(O)(Br)N1NCC1=S >> O.O=C(Br)N1NCC1=S  25 ± 3  202 ± 3
OC(O)(Br)N1NCC1=S >> O[C@]1(Br)O[C@@]2(S)CNN21  113 ± 3  286 ± 3
CC1=CC(=O)C1=C=S >> CC(=C=C=S)C=C=O  16 ± 2  60 ± 3
CC1=CC(=O)C1=C=S >> C#CC.O=C=C=C=S  97 ± 2  261 ± 2
C/C=C(/C)C1CC(C)(C)O1 >> C/C=C(/C)C=O.C=C(C)C  28 ± 2  238 ± 2
C/C=C(/C)C1CC(C)(C)O1 >> C=C(C)CC(O)/C(C)=C\C  -8 ± 2  260 ± 2
C/C=C(/C)C1CC(C)(C)O1 >> C=C/C(C)=C/OC(C)(C)C  -14 ± 2  278 ± 2
C/C=C(/C)C1CC(C)(C)O1 >> C/C=C(C)\C=C\C(C)(C)O  -40 ± 2  382 ± 2
C[C@@]1(O)C[C@@](C)(O)C1 >> CC(=O)CC(C)(C)O  -80 ± 1  310 ± 1
C[C@@]1(O)C[C@@](C)(O)C1 >> C.CC1(O)CC(=O)C1  37 ± 1  370 ± 2
C=CCN=C.CSC1COC1 >> C=NCCCC1(SC)COC1  -115 ± 3  347 ± 4
C[SiH](C)C(=C=S)CCl >> C[SiH](C)SC#CCCl  17 ± 2  153 ± 2
C[SiH](C)C(=C=S)CCl >> C=C(C(=S)Cl)[SiH](C)C  0 ± 2  175 ± 2
C[SiH](C)C(=C=S)CCl >> C[Si](C)(S)C#CCCl  -59 ± 2  260 ± 3
C[SiH](C)C(=C=S)CCl >> C[SiH](C)C1=C(S)C1Cl  100 ± 2  324 ± 2